Loss of carbon monoxide, calculated barrier and reaction energy (gas phase, no zero-point energy; products apart; closed-shell steps only)

(barrier, reaction energy; kcal/mol)
CC(=O)C(=O)Cl → CC(=O)Cl.[C-]#[O+]: 33.4 ± 0.4, -2.7 ± 0.4
CC#CC(=C=O)CBr → C=CC#CCBr.[C-]#[O+]: 75.0 ± 0.6, 3.8 ± 0.6
BC(=O)OC1[C@@H](C)[C@@H]1C → BOC1[C@@H](C)[C@@H]1C.[C-]#[O+]: 8.3 ± 0.6, -23.5 ± 0.6
C=C=C(C=O)C(C)Cl → CC#CC(C)Cl.[C-]#[O+]: 47.7 ± 0.6, 2.4 ± 0.6
CC(C)C(C)(C)OC=O → CC(C)C(C)(C)O.[C-]#[O+]: 70.3 ± 0.4, 10.5 ± 0.4
CC1(C)CNCC(=O)C1(C)Br → CC1(C)CNCC1(C)Br.[C-]#[O+]: 90.2 ± 0.8, 7.0 ± 0.8
C=C(C#CBr)CC=O → C=C(C)C#CBr.[C-]#[O+]: 45.6 ± 0.6, -2.2 ± 0.6